Isomers by computed energy, eV (gas phase, no zero-point energy; best shapes found; from a machine-learned potential)

CC1=CC(=O)OC1C  0.00
C=C/C(C)=C\C(=O)O  0.50 ± 0.01
CC(=O)C(C)C=C=O  1.08 ± 0.01
CC(C)(C=O)C=C=O  1.29 ± 0.01
C/C(O)=C(\C)C=C=O  1.42 ± 0.01
C=C(C=C=O)C(C)O  1.60 ± 0.01
CC1=C=C(O)OC1C  2.62 ± 0.01

---

C[C@H]1CC(=O)[C@@H](CO)C1  0.00
CC(C)CC(=O)CC=O  0.40 ± 0.02
CC(C)CC(=O)/C=C/O  0.53 ± 0.02
CC(C)CC(O)=C=CO  1.73 ± 0.02

---

C=C1O[C@H](C)[C@](F)(Br)[C@@H]1OC  0.00
C=C1O[C@H](C)[C@]1(F)[C@H](Br)OC  0.61 ± 0.03
C#C[C@](F)([C@@H](C)O)[C@H](Br)OC  1.08 ± 0.03

---

CC(=O)OCC(=O)/C=C\O  0.00
CC(=O)O/C=C(O)\C=C/O  0.77 ± 0.02
CC1(O)OC=C(/C=C\O)O1  1.09 ± 0.02
C=C1OCC(O)(/C=C\O)O1  1.32 ± 0.02

---

COCC/C(O)=C/C(=O)CF  0.00
COCCC(=O)/C=C(\O)CF  0.02 ± 0.03
COC/C=C(O)/C=C(\O)CF  0.56 ± 0.03

---

CC(=O)OCC(=O)CC=O  0.00
CC(=O)OCC(=O)/C=C/O  0.13 ± 0.02
C=C1OCC(=O)CC(O)O1  0.93 ± 0.02

---

O=C(/C=C(\O)COC(F)(F)F)CO  0.00
O=C(/C=C(\O)CO)COC(F)(F)F  0.10 ± 0.04
OC/C(O)=C/C(O)=C\OC(F)(F)F  0.89 ± 0.04

---

CCC1SC(CN)=C1CF  0.00
CC/C=C(\CF)C(=S)CN  0.05 ± 0.03
C/C=C/C(CF)C(=S)CN  0.13 ± 0.03

---

C=CC/C(O)=C/C(C)=O  0.00
C/C(O)=C/C(=O)C1CC1  0.07 ± 0.02
CC(=O)/C=C(\O)C1CC1  0.22 ± 0.02
C=C/C=C(/O)CC(C)=O  0.37 ± 0.02
CC1=CC(O)=CCCO1  0.44 ± 0.02
C=C(O)CC(=O)C1CC1  0.70 ± 0.02
C=C(O)/C=C(\O)C1CC1  1.05 ± 0.02
CC(O)=C=C(O)C1CC1  1.86 ± 0.02

---

C=C/C(O)=C/C(=O)COC  0.00
C=CC(=O)/C=C(\O)COC  0.06 ± 0.02
COCC(=O)[C@H]1C(=O)[C@H]1C  1.20 ± 0.02
COCC(=O)/C=C1\OC1C  1.39 ± 0.02